Computed reactions and their energies (electronic energies, gas phase; reactants and products apart; closed-shell steps only; from a machine-learned potential)

**C/C=C1\CCOC1(O)S**
- C/C=C1\CCOC1=O.S: ΔE -25 ± 3 kJ/mol  (loss of hydrogen sulfide)
- C/C=C1\CCOC1=S.O: ΔE 3 ± 3 kJ/mol  (loss of water)
- C/C=C(\CCO)C(O)=S: ΔE -16 ± 3 kJ/mol
- C/C=C(\CCO)C(=O)S: ΔE -24 ± 3 kJ/mol

* * *

**C=C(O)C(=O)S.O=C(F)N1OO1**
- O=C(S)C(=O)CC(O)(F)N1OO1: ΔE -83 ± 4 kJ/mol  (addition)
- C=C(O)C(=O)SC(O)(F)N1OO1: ΔE -17 ± 4 kJ/mol  (addition)
- O=C(S)C(=O)COC(F)N1OO1: ΔE -7 ± 4 kJ/mol  (addition)

* * *

**O=C(O)N(F)[N+](=O)[O-]**
- O=C=O.[O-]/[N+](O)=N\F: ΔE -61 ± 2 kJ/mol  (loss of carbon dioxide)
- O=C(O)O/[N+]([O-])=N/F: ΔE -8 ± 2 kJ/mol  ([1,3] shift of a group)
- O=[N+]([O-])O/C(O)=N\F: ΔE 96 ± 2 kJ/mol  ([1,3] shift of a group)

* * *

**C=C(O)C(C)(CC)N(C)C**
- CCC(C)(C(C)=O)N(C)C: ΔE -33 ± 3 kJ/mol  ([1,3] hydrogen shift)
- C=C(O)C(=C)CC.CNC: ΔE 76 ± 3 kJ/mol  (loss of dimethylamine)
- C=C(O)/C(C)=C/C.CNC: ΔE 68 ± 3 kJ/mol  (loss of dimethylamine)
- C=C=O.CCC(C)N(C)C: ΔE 74 ± 3 kJ/mol  (loss of ketene)

* * *

**C=CC(=C)/C=C/CC**
- C=CC1=CC(CC)C1: ΔE 27 ± 1 kJ/mol  (ring closure (ring of 4))
- CC/C=C/C1=CCC1: ΔE 25 ± 1 kJ/mol  (ring closure (ring of 4))
- C=C/C(C)=C/C1CC1: ΔE 29 ± 1 kJ/mol

* * *

**O[C@@]12O[C@]1(F)OCP2**
- O=C1PCOC1(O)F: ΔE -104 ± 2 kJ/mol
- O=C(O)C1(F)OCP1: ΔE -62 ± 2 kJ/mol
- OC1=PCOC1(O)F: ΔE -91 ± 2 kJ/mol
- O[C@]12OP1CO[C@H]2F: ΔE -58 ± 2 kJ/mol
- O=C(F)OC[PH]#CO: ΔE 98 ± 2 kJ/mol

* * *

**C=C[C@@]1(CO)CC[C@H]1S**
- C/C=C(/CO)CCC=S: ΔE -19 ± 3 kJ/mol
- C/C=C1\CCC1S.C=O: ΔE 78 ± 3 kJ/mol  (loss of formaldehyde)
- C/C=C(/CO)C/C=C/S: ΔE -14 ± 3 kJ/mol
- OC[C@@]12CCS[C@@H]1CC2: ΔE -85 ± 3 kJ/mol
- C=CC(C=S)(CC)CO: ΔE -9 ± 3 kJ/mol
- C[C@H]1OC[C@@]12CC[C@H]2S: ΔE 28 ± 3 kJ/mol

* * *

**CC(=O)N(CN)C(=O)O**
- C/C(O)=N\CN.O=C=O: ΔE 50 ± 3 kJ/mol  (loss of carbon dioxide)
- C/C(O)=N/C(=O)O.C=N: ΔE 124 ± 3 kJ/mol
- C=N.CC(=O)N=C(O)O: ΔE 135 ± 3 kJ/mol
- CC(=O)NCN.O=C=O: ΔE -10 ± 3 kJ/mol  (loss of carbon dioxide)

* * *

**C=CO/N=C\C.CC=C=C1CN1**
- C=CONC(C)/C(=C/C)C1=NC1: ΔE -146 ± 4 kJ/mol  (addition)

* * *

**O=C=CC1=NNN1.S=C=C1OCO1**
- O=C=CC1=NNN1SC=C1OCO1: ΔE -166 ± 9 kJ/mol  (addition)
- O=C=CC1(C2(C=S)OCO2)N=NN1: ΔE -169 ± 9 kJ/mol  (addition)

* * *

**CC(C)=CC1NCCCO1**
- CC(C)=C/C=N/CCCO: ΔE 13 ± 3 kJ/mol
- C=NC(C=C(C)C)OCC: ΔE 74 ± 3 kJ/mol

* * *

**CC(=C=O)C1(CN)CC1**
- CC1=C(CN)CCC1=O: ΔE -153 ± 3 kJ/mol  ([1,3] shift of a group)
- CC1C(=O)NCC12CC2: ΔE -144 ± 3 kJ/mol
- CC#CO.NC=C1CC1: ΔE 259 ± 3 kJ/mol
- C=N.CC(=C=O)C1CC1: ΔE 104 ± 3 kJ/mol